NC1C=CCC1 with 6 partners: lowest computed barriers found (gas phase, no zero-point energy; relative to separate molecules; ±0.03 eV)

| partner | products | barrier (eV) | reaction energy (eV) |
|---|---|---|---|
| nitrone | CN1C[C@@H]2CC[C@@H](N)[C@@H]2O1 | 0.65 | -1.48 |
| 2-methoxybutadiene | C=C(CC[C@@H]1C=CC[C@H]1N)OC | 1.44 | -0.98 |
| acetic acid | CC(=O)O[C@@H]1CCC[C@H]1N | 1.45 | -0.74 |
| methyl vinyl ether | CO[C@@H](C)[C@@H]1C=CC[C@H]1N | 1.67 | -0.97 |
| phosphine | N[C@@H]1CC[C@@H](P)C1 | 1.99 | -0.95 |
| dimethylamine | CN(C)[C@@H]1CC[C@@H](N)C1 | 2.04 | -0.85 |